Computed reactions, easiest found (gas phase, electronic energies; reactants and products apart; closed-shell steps only; from a machine-learned potential)

{
 "reactant": "O=C1CN1",
 "reactions_kcal_mol": [
  {
   "product": "N=C1CO1",
   "reaction_energy": 4.6,
   "barrier": 38.3,
   "error": 2.0,
   "type": "[1,3] shift of a group"
  },
  {
   "product": "CN=C=O",
   "reaction_energy": -36.1,
   "barrier": 45.7,
   "error": 0.3
  },
  {
   "product": "N=CC=O",
   "reaction_energy": -16.0,
   "barrier": 60.9,
   "error": 0.3
  },
  {
   "product": "C=NC=O",
   "reaction_energy": -16.0,
   "barrier": 69.4,
   "error": 2.0
  },
  {
   "product": "OC1=NC1",
   "reaction_energy": 8.0,
   "barrier": 70.8,
   "error": 0.3,
   "type": "[1,3] hydrogen shift"
  }
 ]
}

{
 "reactant": "CCCC(=O)C1(C)CN1",
 "reactions_kcal_mol": [
  {
   "product": "C=[NH+]/C(C)=C(\\[O-])CCC",
   "reaction_energy": 5.8,
   "barrier": 45.1,
   "error": 0.7,
   "type": "ring opening"
  },
  {
   "product": "C=N/C(C)=C(\\O)CCC",
   "reaction_energy": -2.4,
   "barrier": 53.5,
   "error": 0.6
  },
  {
   "product": "CCC/C(O)=C(\\C)C=N",
   "reaction_energy": -13.3,
   "barrier": 63.2,
   "error": 2.1
  },
  {
   "product": "CCCC(=O)/C(C)=N\\C",
   "reaction_energy": -4.2,
   "barrier": 69.9,
   "error": 0.6
  },
  {
   "product": "C=NC(C)C(=O)CCC",
   "reaction_energy": -2.7,
   "barrier": 74.9,
   "error": 0.6
  },
  {
   "product": "CC1CN1.CCC=C=O",
   "reaction_energy": 34.3,
   "barrier": 91.5,
   "error": 0.6
  },
  {
   "product": "C.CCCC(=O)C1=NC1",
   "reaction_energy": 33.4,
   "barrier": 105.9,
   "error": 0.6,
   "type": "loss of methane"
  }
 ]
}

{
 "reactant": "CNN(C)C=O.CP1C=NC1Cl",
 "reactions_kcal_mol": [
  {
   "product": "CNN(C)[C@@H](O)[C@H]1N=C(Cl)P1C",
   "reaction_energy": -5.6,
   "barrier": 49.2,
   "error": 0.9,
   "type": "addition"
  }
 ]
}

{
 "reactant": "COCN(B(C)C)C(C)(C)C",
 "reactions_kcal_mol": [
  {
   "product": "C=O.CB(C)N(C)C(C)(C)C",
   "reaction_energy": 13.9,
   "barrier": 71.7,
   "error": 0.8,
   "type": "loss of formaldehyde"
  }
 ]
}